Isomers by computed energy, kcal/mol (gas phase, no zero-point energy; best shapes found; ±0.7 kcal/mol)

CS[C@@H]1CP[C@](C)(SC)O1 < CS/C(C)=P\CC(O)SC < CS/C(C)=P/CC(O)SC < C=C(PCC(O)SC)SC
0.0, 8.7, 11.3, 12.5